[1,2] shift of a group, calculated (electronic energies, gas phase; closed-shell steps only; from a machine-learned potential)

reaction energy, barrier in kcal/mol
- N=C1COCN=C1Br → N=C1[C]N(Br)COC1: 56.3 ± 0.6, 75.9 ± 2.1
- O=C(F)B1CC1F → [O+]#C[B-]1(F)CC1F: -43.2 ± 0.5, 4.5 ± 0.5
- CN(C)OP(C)S → CN(C)P(C)(=O)S: -60.9 ± 0.5, 33.5 ± 2.1
- NC(F)=C=NC=O → [NH2+]=C=C(F)/N=C/[O-]: 5.8 ± 0.5, 42.4 ± 0.6
- CN(S)C1=CCC(Br)C1 → C/N=[SH]\C1=CCC(Br)C1: 38.0 ± 0.6, 92.3 ± 2.1
- CCCC(C)(C)C(=S)N=O → CCCC(C)(C)N([O-])C#[S+]: 7.2 ± 0.7, 33.7 ± 0.7
- CC(C)C(O)P → CC(C)C=[PH2]O: 9.2 ± 0.4, 65.5 ± 0.4
- CN1[C@@H](Cl)OC[C@H]1P → CN1C=[PH2]COC1Cl: 46.4 ± 0.6, 77.0 ± 2.1
- CCC[C@H](C)[C@@H]1NC[C@H]1P → CCC[C@H](C)[C@@H]1NCC=[PH2]1: 23.6 ± 0.7, 55.1 ± 2.1
- C#CC1(C(=O)F)CC([O-])=C=[S+]1 → C#CC1(C(=O)F)CC(=O)C1=S: -23.9 ± 0.8, 13.8 ± 2.2